Lowest calculated barriers found (gas phase, electronic energies; reactants and products apart; closed-shell steps only)

Start: C[C@]1(SBr)CC[C@H]1Cl

| product | barrier (kJ/mol) | reaction energy (kJ/mol) |
|---|---|---|
| C=C1CCC1Cl.SBr | 253 ± 2 | 127 ± 2 |
| CC1(SBr)C=CC1.Cl | 265 ± 2 | 98 ± 2 |
| CC1=CCC1Cl.SBr | 293 ± 9 | 122 ± 2 |

Start: CC1=NCC1Cl.NC1=C(N)NC1

| product | barrier (kJ/mol) | reaction energy (kJ/mol) |
|---|---|---|
| C[C@]1([C@@]2(N)CNC2=N)NC[C@@H]1Cl | 96 ± 4 | -153 ± 4 |
| C[C@H]1[C@@H](Cl)CN1[C@@]1(N)NCC1=N | 157 ± 4 | -101 ± 4 |

Start: C=COCC(C)(N)O

| product | barrier (kJ/mol) | reaction energy (kJ/mol) |
|---|---|---|
| C=COCC(C)=O.N | 172 ± 2 | 37 ± 2 |
| C[C@H]1OC[C@](C)(N)O1 | 218 ± 2 | -67 ± 2 |
| C=COCC(C)=N.O | 228 ± 2 | 58 ± 2 |
| C=COCC(=C)N.O | 246 ± 2 | 64 ± 2 |
| C=CO/C=C(/C)O.N | 291 ± 2 | 69 ± 2 |
| C=COCC(=C)O.N | 307 ± 2 | 82 ± 2 |
| C.C=COCC(N)=O | 321 ± 2 | -17 ± 2 |
| CC1(N)COCCO1 | 333 ± 2 | -35 ± 2 |
| C#C.CC(N)(O)CO | 346 ± 2 | 130 ± 2 |

Start: C=C1C2=NC12Cl

| product | barrier (kJ/mol) | reaction energy (kJ/mol) |
|---|---|---|
| [C-]#[N+]C(Cl)=C=C | 19 ± 2 | -145 ± 2 |
| C=C=[C-][N+]#CCl | 140 ± 2 | -17 ± 2 |

Start: OC1=C([SiH3])ON=CC1

| product | barrier (kJ/mol) | reaction energy (kJ/mol) |
|---|---|---|
| N=C/C=C(/O)C(=O)[SiH3] | 223 ± 9 | -115 ± 2 |
| [NH+]#CC/C(O)=C(\[O-])[SiH3] | 247 ± 3 | 79 ± 9 |
| OC1=CCN2OC12[SiH3] | 310 ± 2 | 71 ± 2 |

Start: CNNC1(C)C=C1C

| product | barrier (kJ/mol) | reaction energy (kJ/mol) |
|---|---|---|
| C=C(C)/C(C)=N/NC | 116 ± 2 | -190 ± 2 |
| C=N.CC1=CC1(C)N | 283 ± 2 | -21 ± 2 |

Start: C#CC[C@]1(F)[SiH2][C@H]1OC

| product | barrier (kJ/mol) | reaction energy (kJ/mol) |
|---|---|---|
| C#CC/C(F)=C(\[SiH3])OC | 235 ± 3 | -74 ± 3 |

Start: CN1C2CC(=N)N21

| product | barrier (kJ/mol) | reaction energy (kJ/mol) |
|---|---|---|
| C[N+]1=CCC(=N)[N-]1 | 119 ± 9 | -119 ± 2 |
| C=NC1CC(=N)N1 | 213 ± 2 | -160 ± 2 |
| CN1NC1CC#N | 289 ± 2 | -89 ± 2 |